Computed reactions, easiest found (gas phase, electronic energies; reactants and products apart; closed-shell steps only; from a machine-learned potential)

C=C(BC)OC#N
* C=CB(C)OC#N, Ea = 126 ± 2 kJ/mol, ΔE = -188 ± 2 kJ/mol
* C#CBC.N=C=O, Ea = 170 ± 2 kJ/mol, ΔE = 3 ± 2 kJ/mol  (loss of isocyanic acid)
* CB1CC1OC#N, Ea = 243 ± 2 kJ/mol, ΔE = 78 ± 2 kJ/mol
COC(O)CO.O=C(Br)N1PS1
* CO[C@H](O)CO[C@](O)(Br)N1PS1, Ea = 198 ± 4 kJ/mol, ΔE = -12 ± 4 kJ/mol  (addition)
CC1=CCCB1.ClCC1(Cl)CO1
* CC1=CCCB1OCC(Cl)CCl, Ea = 134 ± 4 kJ/mol, ΔE = -314 ± 4 kJ/mol
* CC12[BH-]3CCC1C(Cl)(CCl)C[O+]32, Ea = 138 ± 4 kJ/mol, ΔE = -152 ± 4 kJ/mol
* CC1=CCCB1OC(C)(Cl)CCl, Ea = 143 ± 4 kJ/mol, ΔE = -330 ± 4 kJ/mol
* COC(Cl)(CCl)B1CCC=C1C, Ea = 183 ± 4 kJ/mol, ΔE = -152 ± 4 kJ/mol
* CC1(CC(=O)CCl)BCC=C1.Cl, Ea = 222 ± 4 kJ/mol, ΔE = -87 ± 4 kJ/mol
CO[C]C1=C(C)C1C
* C/C=C(/C)C#COC, Ea = 37 ± 1 kJ/mol, ΔE = -207 ± 1 kJ/mol  (ring opening)
* CC1=C([C@H]2CO2)[C@H]1C, Ea = 174 ± 1 kJ/mol, ΔE = -148 ± 1 kJ/mol
* C=CC(C)C#COC, Ea = 276 ± 8 kJ/mol, ΔE = -176 ± 1 kJ/mol
NC1=C(O)NN1.NCC(F)=S
* NC[C@](F)(S)[C@]1(N)NN=C1O, Ea = 27 ± 3 kJ/mol, ΔE = -142 ± 3 kJ/mol  (addition)
Cl[C@]1(CBr)O[C@H]1Br
* O=CC(Cl)(Br)CBr, Ea = 146 ± 2 kJ/mol, ΔE = -70 ± 2 kJ/mol
* O=C(CBr)C(Cl)Br, Ea = 176 ± 2 kJ/mol, ΔE = -74 ± 2 kJ/mol
* [O-][C@]1(Cl)C[Br+][C@@H]1Br, Ea = 205 ± 2 kJ/mol, ΔE = 195 ± 2 kJ/mol  ([1,4] shift of a group)
* Cl/C(CBr)=[O+]/[CH-]Br, Ea = 222 ± 9 kJ/mol, ΔE = 189 ± 3 kJ/mol  (ring opening)
* Cl[C@]1(Br)CO[C@H]1Br, Ea = 235 ± 2 kJ/mol, ΔE = 11 ± 2 kJ/mol
* Br/C=C1/OC1Br.Cl, Ea = 259 ± 2 kJ/mol, ΔE = 128 ± 2 kJ/mol  (loss of hydrogen chloride)
C/C=C/C(N)=C/C=O
* C/C=C/C(=N)/C=C\O, Ea = 37 ± 2 kJ/mol, ΔE = 24 ± 2 kJ/mol  ([1,5] hydrogen shift)
* C=C/C=C(/N)CC=O, Ea = 323 ± 2 kJ/mol, ΔE = 53 ± 2 kJ/mol  ([1,5] hydrogen shift)
* CC/C=C(/N)C=C=O, Ea = 335 ± 2 kJ/mol, ΔE = 57 ± 2 kJ/mol  ([1,5] hydrogen shift)
* CC=C=C(N)/C=C\O, Ea = 342 ± 2 kJ/mol, ΔE = 128 ± 2 kJ/mol
C=C1CCC1=O
* C=C=C.C=C=O, Ea = 265 ± 1 kJ/mol, ΔE = 150 ± 1 kJ/mol  (retro-[2+2] cycloaddition)
* C=CCC=C=O, Ea = 328 ± 1 kJ/mol, ΔE = 14 ± 1 kJ/mol
* C=C1CC=C1O, Ea = 345 ± 1 kJ/mol, ΔE = 57 ± 1 kJ/mol
* C=CC(C)=C=O, Ea = 359 ± 1 kJ/mol, ΔE = -8 ± 1 kJ/mol